Calculated reactions, lowest barriers found (gas phase, electronic energies; relative to separate molecules; from a machine-learned potential)

C=CC=C.CC(=C=O)c1ccccc1

| product | barrier (kcal/mol) | reaction energy (kcal/mol) | kind |
|---|---|---|---|
| CC1(c2ccccc2)CC=CCC1=O | 30 ± 1 | -46 ± 1 | [4+2] cycloaddition |
| C=C[C@H]1C[C@@H]2C=C[C@@]1(C(C)=C=O)C=C2 | 35 ± 1 | 8 ± 1 | [4+2] cycloaddition |
| CC(=C=O)C1=C[C@H]2CC=CC[C@H]2C=C1 | 39 ± 1 | -10 ± 1 | [4+2] cycloaddition |


C=CC=C.O=C=CCC1CC1

| product | barrier (kcal/mol) | reaction energy (kcal/mol) | kind |
|---|---|---|---|
| O=C1CC=CCC1CC1CC1 | 31 ± 1 | -48 ± 1 | [4+2] cycloaddition |
| C=CC(C)OC#CCC1CC1 | 46 ± 1 | 15 ± 1 | addition |
| C/C=C\C[C@H]1C[C@H]1CC=C=O | 59 ± 1 | -21 ± 1 | addition |
| C/C=C/CC(=C=O)CC1CC1 | 65 ± 1 | -23 ± 1 | addition |
| C=C[C@H]1CC[C@@H](CC=C=O)C1 | 72 ± 2 | -43 ± 1 |  |


C=CC=C.CC(Br)=C=O

| product | barrier (kcal/mol) | reaction energy (kcal/mol) | kind |
|---|---|---|---|
| C=C[C@H]1CC(=O)[C@@]1(C)Br | 15 ± 1 | -31 ± 1 | [2+2] cycloaddition |
| CC1(Br)CC=CCC1=O | 27 ± 2 | -56 ± 1 | [4+2] cycloaddition |
| C=C[C@H]1CC(=O)[C@]1(C)Br | 28 ± 2 | -31 ± 1 | [2+2] cycloaddition |
| C=CC(C)C(=O)C(=C)Br | 34 ± 1 | -29 ± 1 | addition |